[R]C=COCC=C: computed barriers against R (electronic energies, gas phase; products apart; closed-shell steps only; lowest routes found; machine-learned potential, ±0.5 kcal/mol)

R = dimethylphosphino: C=CCO/C=C/P(C)C → C=C=C.CP(C)CC=O

| R | barrier relative to R = H (kcal/mol) | reaction energy (kcal/mol) |
|---|---|---|
| mercapto | -2 | 17 |
| trifluoromethoxy | -2 | 16 |
| dimethylphosphino | 0 | 18 |
| methoxymethyl | 0 | 17 |
| H | 0 | 16 |
| methylthio | 0 | 17 |
| trifluoromethyl | 1 | 19 |
| difluoromethyl | 1 | 18 |
| oxiranyl | 1 | 18 |
| vinyl | 3 | 22 |
(R = H: 60 kcal/mol)